Computed reactions, easiest found (gas phase, no zero-point energy; relative to separate molecules; from a machine-learned potential, ±4 kJ/mol)

reaction, barrier, reaction energy (kJ/mol)
C=CC(=C)C.COC(=O)CNC(C)=O>>COC(=O)CNC1(C)CC(C)=CCO1,185,-22